[1,3] hydrogen shift: 19 computed examples (gas phase, no zero-point energy; closed-shell steps only)

reaction energy, barrier in kJ/mol
NCC(=O)OC=C=O | N/C=C(/O)OC=C=O | 123 ± 2 | 327 ± 2
CC1CSC(O)=NN1C | CC1CSC(=O)NN1C | -34 ± 3 | 155 ± 3
CC(=O)/N=C(\F)N(C)C | C=C(O)/N=C(\F)N(C)C | 73 ± 3 | 292 ± 3
CSC1CCC(=O)C1=O | CSC1CC=C(O)C1=O | -7 ± 3 | 324 ± 3
C/C=C(\N)F | CCC(=N)F | -45 ± 1 | 277 ± 2
CN(CF)C(=O)C(=O)S | CN(CF)C(=O)C(O)=S | 15 ± 3 | 145 ± 3
CC(=O)C1=CCCOC1 | C=C(O)C1=CCCOC1 | 49 ± 2 | 282 ± 2
CC1(CN)C=NC(=O)C1 | CC1(CN)C=NC(O)=C1 | 55 ± 3 | 324 ± 3
CN1CBN[C@H](F)[C@]1(C)N | CN1CBN[C-](F)C1(C)[NH3+] | 283 ± 3 | 303 ± 3
C=C(C)CC(C)C(C)=O | C=C(C)C/C(C)=C(/C)O | 38 ± 2 | 296 ± 2
C/C(CCl)=N\P | C/C(=C\Cl)NP | 3 ± 2 | 253 ± 2
CSC1CCC(=O)C1=O | CSC1=C(O)C(=O)CC1 | -34 ± 3 | 318 ± 3
NC1(CC(=S)CF)SCNS1 | NC1(/C=C(/S)CF)SCNS1 | 23 ± 3 | 239 ± 3
C=C1NNCP(OS)S1 | CC1=NNCP(OS)S1 | -55 ± 3 | 240 ± 3
O=C([SiH3])/C=C\O | OC=C=C(O)[SiH3] | 134 ± 2 | 311 ± 2
CC1=C=CNC=C1CO | Cc1ccncc1CO | -239 ± 3 | 327 ± 3
C[SiH](O)C(=C=O)C=O | C[Si](O)=C(C=O)C=O | 62 ± 2 | 162 ± 3
C=C(N)/C(C)=C(/S)OCC | C=C(N)/C(C)=C(/[S-])[OH+]CC | 138 ± 3 | 154 ± 3
PC1=CCC1 | P=C1CCC1 | -12 ± 1 | 315 ± 2